Lowest calculated barriers found (gas phase, electronic energies; relative to the pair in contact; products in contact)

Reactions of O=C/C=C\Br.[C-]#N
1. N#CC([O-])/C=C\Br; ΔE = 13 ± 2 kJ/mol, barrier 38 ± 2 kJ/mol  (addition)
2. N#C/C=C\C=O.[Br-]; ΔE = -187 ± 2 kJ/mol, barrier 47 ± 2 kJ/mol  (substitution at carbon)
3. C#N.[O-]C=C=CBr; ΔE = 38 ± 2 kJ/mol, barrier 63 ± 2 kJ/mol  (hydrogen transfer between molecules)
4. N#CC(C=O)[CH-]Br; ΔE = 37 ± 2 kJ/mol, barrier 86 ± 2 kJ/mol  (addition)
Reactions of C[O-].NCc1ccc(F)cc1
1. CO.NCc1c[c-]c(F)cc1; ΔE = 0 ± 3 kJ/mol, barrier 9 ± 3 kJ/mol  (hydrogen transfer between molecules)
Reactions of O=C/C=C/C1CO1.[BH4-]
1. B.O=C/C=C/CC[O-]; ΔE = 14 ± 2 kJ/mol, barrier 79 ± 2 kJ/mol
2. B.CC([O-])/C=C/C=O; ΔE = -9 ± 2 kJ/mol, barrier 80 ± 2 kJ/mol
3. B.O=CC/C=C/C[O-]; ΔE = 85 ± 2 kJ/mol, barrier 128 ± 2 kJ/mol
4. [BH3-][OH+]C/C=C\C=C/[O-]; ΔE = -156 ± 2 kJ/mol, barrier 158 ± 2 kJ/mol
Reactions of C=CCCN.[OH-]
1. O.[CH2-]/C=C/CN; ΔE = 23 ± 2 kJ/mol, barrier 49 ± 2 kJ/mol  (hydrogen transfer between molecules)
2. [CH2-]C(O)CCN; ΔE = 61 ± 2 kJ/mol, barrier 65 ± 2 kJ/mol  (addition)
3. C=[C-]CCN.O; ΔE = 65 ± 2 kJ/mol, barrier 69 ± 2 kJ/mol  (hydrogen transfer between molecules)
4. O.[CH-]=CCCN; ΔE = 74 ± 2 kJ/mol, barrier 78 ± 2 kJ/mol  (hydrogen transfer between molecules)
Reactions of CC(=O)C/C=C/C=O.[Br-]
1. C=C/C=C/[O-].CC(=O)Br; ΔE = 174 ± 3 kJ/mol, barrier 200 ± 3 kJ/mol  (substitution at carbon)
2. CC(=O)C(Br)C/C=C/[O-]; ΔE = 144 ± 3 kJ/mol, barrier 249 ± 3 kJ/mol  (addition)
3. C#CC=O.CC(C)=O.[Br-]; ΔE = 168 ± 3 kJ/mol, barrier 383 ± 3 kJ/mol  (loss of acetone)
Reactions of COc1ccc(/C=C\C=O)cc1.C[S-]
1. COc1ccc(C(/C=C/[O-])SC)cc1; ΔE = -18 ± 4 kJ/mol, barrier 16 ± 4 kJ/mol  (addition)
Reactions of C/C=C/C=O.C[O-]
1. CC=C=C[O-].CO; ΔE = -1 ± 1 kJ/mol, barrier 21 ± 1 kJ/mol  (hydrogen transfer between molecules)
2. C/C=C/[C-]=O.CO; ΔE = 45 ± 1 kJ/mol, barrier 51 ± 1 kJ/mol  (hydrogen transfer between molecules)
Reactions of C=[O+]C.N#CC/C=C/C=O
1. C=O.C[N+]#CC/C=C/C=O; ΔE = -65 ± 3 kJ/mol, barrier 44 ± 3 kJ/mol  (substitution at carbon)
2. C/[O+]=C\C=C\CC#N.C=O; ΔE = -28 ± 3 kJ/mol, barrier 50 ± 3 kJ/mol  (substitution at carbon)